Computed reactions, easiest found (gas phase, electronic energies; products apart; machine-learned potential)

[SiH3]N1N[C@@H]2O[C@@H]21
→ N=[N+]([SiH3])/C=C/[O-]: reaction energy -91 ± 2 kJ/mol, activation energy 66 ± 2 kJ/mol
→ [SiH3]OC1C=NN1: reaction energy -139 ± 2 kJ/mol, activation energy 131 ± 2 kJ/mol
→ [SiH3]N1CO[C]N1: reaction energy -57 ± 2 kJ/mol, activation energy 217 ± 2 kJ/mol
→ OC1C=NN1[SiH3]: reaction energy -100 ± 2 kJ/mol, activation energy 237 ± 2 kJ/mol
→ [SiH3][N+]1=COC[N-]1: reaction energy -71 ± 2 kJ/mol, activation energy 259 ± 9 kJ/mol


C=C(F)/C(=N\CS)NO
→ C=C(F)/C(NC[S-])=[NH+]/O: reaction energy 116 ± 3 kJ/mol, activation energy 157 ± 3 kJ/mol  ([1,3] hydrogen shift)
→ C=N/C(NO)=C(/F)CS: reaction energy 25 ± 3 kJ/mol, activation energy 165 ± 3 kJ/mol  ([1,5] shift of a group)
→ C/C(F)=C(/NO)N1CS1: reaction energy 85 ± 3 kJ/mol, activation energy 197 ± 9 kJ/mol
→ C=N/C(=N\O)C(=C)F.S: reaction energy 59 ± 3 kJ/mol, activation energy 251 ± 3 kJ/mol  (loss of hydrogen sulfide)
→ ON1CC(F)/C1=N\CS: reaction energy 36 ± 3 kJ/mol, activation energy 298 ± 3 kJ/mol


CC1(C)OC(N=S)=NN=C1O
→ CC1(C)OC(N=S)=NNC1=O: reaction energy -65 ± 9 kJ/mol, activation energy 143 ± 9 kJ/mol  ([1,3] hydrogen shift)
→ CC(C)O/C(N=S)=N\N=C=O: reaction energy 43 ± 9 kJ/mol, activation energy 384 ± 9 kJ/mol